Computed reactions, easiest found (gas phase, electronic energies; products apart; closed-shell steps only; machine-learned potential)

reaction, reaction energy, barrier (eV)
O=[N+]([O-])CSC[SiH3] -> C=[S+]CN([O-])O[SiH3] | 1.29 ± 0.09 | 1.86 ± 0.03
O=[N+]([O-])CSC[SiH3] -> [SiH3]ON1CSCO1 | -0.57 ± 0.02 | 1.93 ± 0.02
O=[N+]([O-])CSC[SiH3] -> C=S.C=[N+]([O-])O[SiH3] | 0.76 ± 0.02 | 2.05 ± 0.02
O=[N+]([O-])CSC[SiH3] -> C=[N+]([O-])O.[SiH3]C=S | 1.67 ± 0.02 | 2.10 ± 0.02
O=[N+]([O-])CSC[SiH3] -> ON1CSC([SiH3])O1 | 0.46 ± 0.02 | 2.15 ± 0.02
O=[N+]([O-])CSC[SiH3] -> O=NOCSC[SiH3] | 0.04 ± 0.02 | 2.40 ± 0.02
O=[N+]([O-])CSC[SiH3] -> [O-]/[N+](O)=C\SC[SiH3] | 0.47 ± 0.02 | 2.72 ± 0.02
O=[N+]([O-])CSC[SiH3] -> O=[N+](C[S-])OC[SiH3] | 2.04 ± 0.02 | 3.30 ± 0.02
O=[N+]([O-])CSC[SiH3] -> O=NCS(=O)C[SiH3] | 0.54 ± 0.02 | 3.80 ± 0.09
CCCSCC(F)F -> CCCS/C=C/F.F | 0.93 ± 0.02 | 2.99 ± 0.02
CCCSCC(F)F -> CCCS/C=C\F.F | 0.94 ± 0.02 | 3.02 ± 0.03
CCCSCC(F)F -> C=CC.FC(F)CS | 0.99 ± 0.02 | 3.32 ± 0.02
CCCSCC(F)F -> C=C.CSCC(F)F | 1.14 ± 0.02 | 3.88 ± 0.09
OCCSCc1ccco1 -> C=C1CC=CO1.OCC=S | 1.64 ± 0.03 | 2.31 ± 0.03
OCCSCc1ccco1 -> C=CSCc1ccco1.O | 0.59 ± 0.03 | 3.05 ± 0.03
OCCSCc1ccco1 -> C1=C[C@@H]2OCCSC[C@H]2O1 | 0.51 ± 0.03 | 3.07 ± 0.03
OCCSCc1ccco1 -> C=CO.SCc1ccco1 | 0.91 ± 0.03 | 3.50 ± 0.09
OCCSCc1ccco1 -> C=O.CSCc1ccco1 | 0.88 ± 0.03 | 4.16 ± 0.03
C=CCSC[Si](C)(C)C -> C=CC.C[Si](C)(C)C=S | 1.09 ± 0.03 | 1.76 ± 0.03
C=CCSC[Si](C)(C)C -> C[Si](C)(C)C1CCSC1 | -0.75 ± 0.03 | 3.38 ± 0.09
C=CCSC[Si](C)(C)C -> C=CCS[Si](C)(C)CC | -0.53 ± 0.03 | 3.45 ± 0.03
C=CCSC[Si](C)(C)C -> C[C@@H]1CS[C@H]1[Si](C)(C)C | -0.16 ± 0.03 | 3.92 ± 0.03
C=CCSC[Si](C)(C)C -> CC1CSC[Si](C)(C)C1 | -0.81 ± 0.03 | 3.95 ± 0.03
C=CCSC[Si](C)(C)C -> C.C=CCSC[Si](=C)C | 2.30 ± 0.03 | 4.11 ± 0.03
CS(=O)CSCC(F)F -> C[S+](O)[CH-]SCC(F)F | 0.95 ± 0.03 | 2.04 ± 0.03
CS(=O)CSCC(F)F -> [CH2-][S+](O)CSCC(F)F | 1.23 ± 0.03 | 2.21 ± 0.03
CS(=O)CSCC(F)F -> FC(F)C=S.[CH2-][S+](C)O | 2.32 ± 0.03 | 2.58 ± 0.03
CS(=O)CSCC(F)F -> CS(=O)CS/C=C\F.F | 0.91 ± 0.03 | 2.97 ± 0.03
CS(=O)CSCC(F)F -> CCS(=O)SCC(F)F | -0.36 ± 0.03 | 3.51 ± 0.03
CCCSCCc1ccccc1 -> C=Cc1ccccc1.CCCS | 0.92 ± 0.04 | 3.04 ± 0.04
CCCSCCc1ccccc1 -> C[C@@H]1CSCC[C@@H]2C=CC=C[C@@H]12 | 0.86 ± 0.04 | 5.02 ± 0.04